Computed reactions, easiest found (gas phase, electronic energies; ±3 kJ/mol)

From CC1[NH+](C)[BH2-]C1(F)N1CC1O

| product | barrier (kJ/mol) | reaction energy (kJ/mol) |
|---|---|---|
| [CH2-]/[N+](=C\O)C1(F)[BH2-][NH+](C)C1C | 212 | 111 |